Calculated relative energies of isomers, kJ/mol (electronic energies, gas phase; best shapes found; ±3 kJ/mol)

isomer,energy
CC(=O)OCCN=C=O,0
CC(=O)OC1CNC1=O,46
CC(=O)OC1CN=C1O,111
CC(=O)OC1CN1C=O,127
CC(=O)OC(=C=O)CN,149
CC(=O)OC1=C(O)NC1,163
C[C@]1(O)OC2=NC[C@H]2O1,240